Isomers by computed energy, eV (gas phase, no zero-point energy; best shapes found)

O=C[C@@H](O)[C@H](O)c1ccc(Cl)cc1 < O=C[C@H]1O[C@@H]2CC(Cl)=CC=C2[C@H]1O < O=C[C@H]1O[C@]2(C=CC(Cl)=CC2)[C@H]1O
0.00, 1.24 ± 0.04, 1.89 ± 0.04

C=C(Br)C/N=C/CCC=O < C=C(Br)/C=N/[C@H]1C[C@H]1CO < C=C(Br)CCC1C=NOC1 < C=C(Br)/C=N\[C@H]1C[C@H]1CO < C=C(Br)CN1OC[C@@H]2C[C@@H]21
0.00, 0.63 ± 0.03, 0.87 ± 0.03, 0.89 ± 0.03, 1.96 ± 0.03

C/N=C(\F)SF < CN1SC1(F)F < CN(F)C(F)=S < C/N=[S+]\[C-](F)F
0.00, 0.11 ± 0.02, 1.10 ± 0.02, 1.42 ± 0.02

CP(C)(=O)CCN < CP1(C)(O)CCN1 < CP(C)(O)=CCN < C=P(C)(O)CCN < CP(C)([O-])=CC[NH3+] < CP1(C)(O)CC1N
0.00, 1.43 ± 0.02, 1.54 ± 0.02, 1.57 ± 0.02, 1.69 ± 0.02, 2.59 ± 0.02